Substituent effects on [R]C=CCCl with water (addition), computed (gas phase, electronic energies; relative to separate molecules; closed-shell steps only; lowest routes found; ±0.6 kcal/mol)

R = isopropyl: CC(C)/C=C/CCl.O → CC(C)C(O)CCCl

barrier, reaction energy (kcal/mol)
hydroxymethyl: 52, -17
trifluoromethoxy: 54, -21
isopropyl: 55, -14
dimethylphosphino: 56, -11
propargyl: 57, -15
H: 57, -14
methyl: 58, -14
propynyl: 58, -10
4-fluorophenyl: 58, -11
2-furyl: 60, -10
formyl: 60, -14
4-cyanophenyl: 61, -12